Calculated barriers (gas phase, no zero-point energy; relative to separate molecules; from a machine-learned potential)

reactant: C1=CCSC=C1.N/C(=C/F)CS
product: N[C@]1(CS)[C@H]2C=C[C@H](CS2)[C@H]1F
barrier: 27 ± 2 kcal/mol

reactant: C1=CCSC=C1.N/C(=C/F)CS
product: N[C@]1(CS)[C@@H]2C=C[C@@H](SC2)[C@H]1F
barrier: 31 ± 1 kcal/mol

reactant: C=CC(=C)C(N)(OC)SCBr
product: C=C/C(C)=C(\N)OC.S=CBr
barrier: 35 ± 1 kcal/mol

reactant: C=CC(=C)C(N)(OC)SCBr
product: C=C=CC.COC(=N)SCBr
barrier: 64 ± 1 kcal/mol

reactant: C=CC(=C)C(N)(OC)SCBr
product: C=C1[C@H](C)[C@H](Br)S[C@]1(N)OC
barrier: 67 ± 2 kcal/mol

reactant: C=CC12[BH-](CSC1C)[OH+]C2P
product: C=C/C(=C\P)C(C)SCBO
barrier: 15 ± 1 kcal/mol

reactant: C=CC12[BH-](CSC1C)[OH+]C2P
product: C/C=C1\BCSC1C.OC=P
barrier: 38 ± 1 kcal/mol

reactant: C=CN1CCC(C)(OC)N1C
product: C=NC(C)(CC/N=C/C)OC
barrier: 50 ± 1 kcal/mol

reactant: C=CN1CCC(C)(OC)N1C
product: C=[C-]N1CCC(C)(OC)[NH+]1C
barrier: 66 ± 1 kcal/mol

reactant: C=CN1CCC(C)(OC)N1C
product: [CH-]=C[NH+]1CCC(C)(OC)N1C
barrier: 75 ± 1 kcal/mol